Easiest reactions found, calculated (gas phase, no zero-point energy; products apart; machine-learned potential, ±4 kJ/mol)

Reactant: O=C(OCc1cccs1)OCC(F)(F)F
Product: C=C1SC=CC1OC(=O)OCC(F)(F)F
Reaction energy: +79 kJ/mol
Barrier: 201 kJ/mol

Reactant: O=C(OCc1cccs1)OCC(F)(F)F
Product: O=C1OCc2sccc21.OCC(F)(F)F
Reaction energy: +54 kJ/mol
Barrier: 365 kJ/mol

Reactant: O=C(OCc1cccs1)OCC(F)(F)F
Product: O=C1OCC2=CC(CC(F)(F)F)[CH-][S+]2O1
Reaction energy: +192 kJ/mol
Barrier: 373 kJ/mol

Reactant: O=C(OCc1cccs1)OCC(F)(F)F
Product: O=C(OCc1cc[c-][sH+]1)OCC(F)(F)F
Reaction energy: +345 kJ/mol
Barrier: 380 kJ/mol

Reactant: O=C(OCc1cccs1)OCC(F)(F)F
Product: O=CC(F)(F)F.O[C]OCc1cccs1
Reaction energy: +301 kJ/mol
Barrier: 422 kJ/mol

Reactant: O=C(OCc1cccs1)OCC(F)(F)F
Product: C=C=CC(=S)COC(=O)OCC(F)(F)F
Reaction energy: +191 kJ/mol
Barrier: 460 kJ/mol